Calculated relative energies of isomers, kcal/mol (gas phase, electronic energies; best shapes found; from a machine-learned potential)

C=C1SCC2CC(C)=C12 < C=C1CC(C)=C1C(C)=S < C=C(S)C1=C(C)CC1=C < C=C1CC(=C)C1=C(C)S < C=C1C[C@@H](C)[C@]12SC2=C < C#CC(C(=C)S)=C(C)C < C=C=C(C(=C)C)C(=C)S < C[C@@]12C[C@@]13CCC(S)=C32
0.0, 3.2 ± 0.6, 8.6 ± 0.6, 8.7 ± 0.6, 15.7 ± 0.6, 16.9 ± 0.6, 17.4 ± 0.6, 48.1 ± 0.6

---

CC(=C=C[SiH3])C(=O)CF < C/C(C#C[SiH3])=C(/O)CF < C/C(C1=C[SiH2]1)=C(/O)CF < CC(=C=C[SiH3])/C(O)=C/F < CC(=C=C[SiH3])/C(O)=C\F
0.0, 2.4 ± 0.6, 11.0 ± 0.6, 11.6 ± 0.6, 13.6 ± 0.6

---

CCC/C=[O+]/C < C=CCC[OH+]C < C=[O+]CC(C)C < C[CH+]CCOC
0.0, 10.5 ± 0.2, 10.8 ± 0.2, 26.8 ± 0.2

---

CC(=S)/C=C/C(C)CCO < CC1=C[C@@H]([C@@H](C)CCO)S1 < C=C=C[C@H](S)[C@@H](C)CCO
0.0, 3.4 ± 0.7, 22.1 ± 0.7

---

C/C=C/c1cncs1 < C=CCc1cncs1 < c1ncc(C2CC2)s1 < C=C/C=C1\CN=CS1 < C1=NC2CCC=C1S2 < C1=NCS[C@]12[C@@H]1C[C@@H]12 < S=CN=C=CC1CC1
0.0, 5.4 ± 0.6, 10.6 ± 0.6, 17.4 ± 0.6, 49.2 ± 0.6, 50.5 ± 0.6, 56.2 ± 0.6

---

CSC1=NOC1O < CS/C(=C/O)N=O < CSC(C=O)N=O
0.0, 1.1 ± 0.5, 6.3 ± 0.5

---

C[C@@]1(F)CC=C(Br)[C@H]1N < C[C@@H]1[C@H](F)C=C(Br)[C@H]1N < C[C@@H]1[C@H](F)C[C@@]2(Br)N[C@@H]12 < C[C@@H](C=N)[C@H](F)/C=C/Br
0.0, 2.0 ± 0.6, 15.7 ± 0.6, 19.4 ± 0.6

---

CC[C@@H](P)N[Si@H](C)O < CC[C@@H](P)N[Si@@H](C)O < CCC(P)N(C)[SiH2]O < CCC(P)N(O)[SiH2]C
0.0, 0.3 ± 0.6, 19.1 ± 0.6, 82.8 ± 0.6

---

CC1(C)NCCCC1Br < C=NC(C)(C)C(Br)CC < C=NC(C)(C)CC(C)Br < [CH]NC(C)(C)C(Br)CC
0.0, 17.6 ± 0.6, 18.3 ± 0.6, 51.7 ± 0.6

---

C[C+](C)C(C)(C)C < C[C+](C)CC(C)C < C[CH+]CC(C)(C)C
0.0, 0.6 ± 0.3, 12.7 ± 0.3